Calculated reactions, lowest barriers found (electronic energies, gas phase; relative to separate molecules; products apart, ions in contact; closed-shell steps only; from a machine-learned potential)

C/C(Br)=C\CN.C=CC1NC1=S
  C=C(Br)[C@@H](CN)[C@@H](C)[C@H]1NC1=S   Ea = 33.8 ± 0.8 kcal/mol   ΔE -25.3 ± 0.8 kcal/mol  (addition)

* * *

C[C@@H]1CO[C@H](Cl)[C@H]1F
  CC1COC=C1F.Cl   Ea = 46.7 ± 0.6 kcal/mol   ΔE +25.5 ± 0.6 kcal/mol  (loss of hydrogen chloride)
  CC1=CC(Cl)OC1.F   Ea = 61.1 ± 0.6 kcal/mol   ΔE +10.3 ± 0.6 kcal/mol  (loss of hydrogen fluoride)
  C[C@H](CCl)[C@H](F)C=O   Ea = 69.5 ± 0.6 kcal/mol   ΔE +4.8 ± 0.6 kcal/mol
  CC1C=C(Cl)OC1.F   Ea = 75.8 ± 0.6 kcal/mol   ΔE +15.5 ± 0.6 kcal/mol  (loss of hydrogen fluoride)
  C=C(C)[C@H](F)[C@H](O)Cl   Ea = 84.3 ± 0.6 kcal/mol   ΔE +8.9 ± 0.6 kcal/mol

* * *

CCBNC
  BNC.C=C   Ea = 56.0 ± 0.3 kcal/mol   ΔE +33.7 ± 0.4 kcal/mol  (loss of ethylene)
  B=NC.CC   Ea = 80.0 ± 0.4 kcal/mol   ΔE +29.2 ± 0.3 kcal/mol  (loss of ethane)
  B1CN1.CC   Ea = 80.4 ± 0.3 kcal/mol   ΔE +50.4 ± 0.3 kcal/mol  (loss of ethane)

* * *

CCP1CCO1.S=C1CC=N1
  CCP1CCOC(=S)C/C=N/1   Ea = 31.0 ± 0.8 kcal/mol   ΔE -42.9 ± 0.8 kcal/mol
  CCP1C[C@@H]([C@H]2CC(S)=N2)O1   Ea = 66.1 ± 2.1 kcal/mol   ΔE -30.2 ± 0.8 kcal/mol  (addition)
  C[C@@H]([C@@H]1CC(S)=N1)P1CCO1   Ea = 67.3 ± 0.8 kcal/mol   ΔE -19.5 ± 0.8 kcal/mol  (addition)

* * *

CCN(C)[SiH3].N#COC1C=N1
  C[C@@H](C(=N)O[C@H]1C=N1)N(C)[SiH3]   Ea = 79.8 ± 0.8 kcal/mol   ΔE -29.6 ± 0.8 kcal/mol  (addition)

* * *

CN(S)C=O.NN1[C@@H]2CC[C@@H]21
  CN(S)[C@@H](O)NN1[C@@H]2CC[C@@H]21   Ea = 40.1 ± 0.8 kcal/mol   ΔE -2.2 ± 0.8 kcal/mol  (addition)
  CNS.O=CNN1[C@@H]2CC[C@@H]21   Ea = 44.0 ± 0.8 kcal/mol   ΔE +3.2 ± 0.8 kcal/mol
  C=[N+](S)C=O.N[N-]C1CCC1   Ea = 50.2 ± 2.1 kcal/mol   ΔE +27.4 ± 2.1 kcal/mol

* * *

COC1=C(C)SSCC1C
  CO[C@@H](C(C)=S)[C@@H](C)C=S   Ea = 67.3 ± 0.7 kcal/mol   ΔE +19.3 ± 0.7 kcal/mol
  CO[C@@H](C(C)=S)[C@H](C)C=S   Ea = 69.1 ± 0.7 kcal/mol   ΔE +19.9 ± 0.7 kcal/mol
  CC1=C=C(C)SSC1.CO   Ea = 80.5 ± 0.7 kcal/mol   ΔE +43.5 ± 0.7 kcal/mol  (loss of methanol)

* * *

C[C@@]1(F)S[C@@H]2C[C@H]1CCC2=N
  C=C1S[C@@H]2C[C@H]1CCC2=N.F   Ea = 54.3 ± 0.8 kcal/mol   ΔE +14.1 ± 0.8 kcal/mol  (loss of hydrogen fluoride)
  C[C@@]1(F)S[C@@H]2C[C@H]1CC=C2N   Ea = 68.9 ± 0.8 kcal/mol   ΔE +3.4 ± 0.8 kcal/mol  ([1,3] hydrogen shift)
  C=C(F)[C@@H]1CCC(=N)[C@H](S)C1   Ea = 82.3 ± 0.8 kcal/mol   ΔE +20.5 ± 0.8 kcal/mol
  C[C@@]1(F)SCC[C@H]1CCC#N   Ea = 97.1 ± 0.8 kcal/mol   ΔE +2.6 ± 0.8 kcal/mol
  N=C1CC[C@@H]2C[C@H]1SC[C@H]2F   Ea = 108.7 ± 0.8 kcal/mol   ΔE +4.9 ± 0.8 kcal/mol

* * *

C=C(/C=C\N)C(C)(Br)NO
  C/C(=C\C=N)C(C)(Br)NO   Ea = 28.2 ± 0.7 kcal/mol   ΔE -0.8 ± 0.7 kcal/mol  ([1,5] hydrogen shift)
  C/C(Br)=C(C)/C=C\N.N=O   Ea = 54.4 ± 0.7 kcal/mol   ΔE +32.9 ± 0.7 kcal/mol
  C[C@@](Br)(NO)C1=C[C@@H](N)C1   Ea = 55.3 ± 0.7 kcal/mol   ΔE +11.4 ± 0.7 kcal/mol  (ring closure (ring of 4))
  C[C@@](Br)(NO)[C@H]1C[C@@H]1C=N   Ea = 71.3 ± 0.8 kcal/mol   ΔE +5.7 ± 0.7 kcal/mol
  C=C1[C@@H](CN)ON[C@]1(C)Br   Ea = 81.0 ± 0.8 kcal/mol   ΔE -4.3 ± 0.7 kcal/mol
  C=C(Br)NO.C=C=CCN   Ea = 81.5 ± 0.7 kcal/mol   ΔE +48.4 ± 0.7 kcal/mol

* * *

C=C(CC)C(ON)C(N)=O
  CC/C(C)=C\ON.N=C=O   Ea = 53.4 ± 0.7 kcal/mol   ΔE +15.1 ± 0.7 kcal/mol  (loss of isocyanic acid)

* * *

NC#CCCCN
  N[C]C1CCCN1   Ea = 57.7 ± 0.5 kcal/mol   ΔE +2.0 ± 0.5 kcal/mol
  N=C=CCCCN   Ea = 75.6 ± 0.5 kcal/mol   ΔE -10.5 ± 0.5 kcal/mol
  C=CCC#CN.N   Ea = 76.0 ± 0.5 kcal/mol   ΔE +15.7 ± 0.5 kcal/mol  (loss of ammonia)
  NC1=CCCCN1   Ea = 77.6 ± 0.5 kcal/mol   ΔE -38.9 ± 0.5 kcal/mol

* * *

CCC(O)(Br)/C=C(/N)OC
  CC/C(O)=C/C(=[NH2+])OC.[Br-]   Ea = 7.5 ± 0.7 kcal/mol   ΔE -7.0 ± 0.8 kcal/mol  (dissociation)
  CCC(=O)CC(N)(Br)OC   Ea = 58.0 ± 0.7 kcal/mol   ΔE -8.8 ± 0.7 kcal/mol
  CCC(O)(Br)C=C=N.CO   Ea = 61.2 ± 0.7 kcal/mol   ΔE +29.1 ± 0.7 kcal/mol  (loss of methanol)
  CC/C(O)=C\C(=N)[OH+]C.[Br-]   Ea = 61.4 ± 0.7 kcal/mol   ΔE +46.4 ± 0.7 kcal/mol  (loss of bromide)
  C=C.COC(N)/C=C(/O)Br   Ea = 79.3 ± 0.7 kcal/mol   ΔE +37.4 ± 0.7 kcal/mol  (loss of ethylene)